Computed reactions, easiest found (gas phase, no zero-point energy; reactants and products apart; closed-shell steps only)

Start: CC(=O)[NH+]1CC1c1ccco1

| product | barrier (kcal/mol) | reaction energy (kcal/mol) |
|---|---|---|
| CC(=O)/[N+](C)=C/c1ccco1 | 66.1 ± 0.8 | -18.5 ± 0.8 |


Start: C=C1CPC1C.c1cso[nH][nH]1

| product | barrier (kcal/mol) | reaction energy (kcal/mol) |
|---|---|---|
| C[C@H]1PC[C@H]1C[C@H]1C=NNOS1 | 33.0 ± 0.8 | -34.4 ± 0.8 |
| C[C@H]1PC[C@H]1C[C@@H]1C=NNOS1 | 33.8 ± 0.8 | -34.4 ± 0.8 |
| C[C@H]1PC[C@]1(C)n1[nH]ccso1 | 52.7 ± 2.2 | -28.0 ± 0.8 |


Start: C#CC(C)(C)N(C)SC

| product | barrier (kcal/mol) | reaction energy (kcal/mol) |
|---|---|---|
| CS[N+]1(C)C=[C-]C1(C)C | 58.6 ± 0.6 | +53.0 ± 0.6 |


Start: C[C@H](N)O[C@@H]1C=CCO1

| product | barrier (kcal/mol) | reaction energy (kcal/mol) |
|---|---|---|
| C1=COCC1.CC(N)=O | 49.7 ± 0.6 | -6.9 ± 0.6 |
| C=CCC(=O)OC(C)N | 64.3 ± 0.6 | -18.4 ± 0.6 |
| CC(N)O.c1ccoc1 | 64.6 ± 0.7 | +1.6 ± 0.6 |
| C=C[C@H](C=O)O[C@H](C)N | 72.9 ± 0.6 | +7.6 ± 0.6 |
| C1=CCOC=1.CC(N)O | 77.9 ± 0.6 | +72.1 ± 0.6 |
| C=COC1C=CCO1.N | 79.0 ± 0.6 | +20.3 ± 0.6 |
| C[C@H](N)O[C@@H]1C=C[CH-][OH+]1 | 83.6 ± 0.6 | +71.9 ± 0.7 |


Start: BrC1CNSC1.S=CN1OP1

| product | barrier (kcal/mol) | reaction energy (kcal/mol) |
|---|---|---|
| [O-][PH](=NC=S)[NH+]1CC(Br)CS1 | 9.4 ± 2.2 | -89.2 ± 0.8 |


Start: O=C(Br)C1BNN(S)C1

| product | barrier (kcal/mol) | reaction energy (kcal/mol) |
|---|---|---|
| Br.O=C=C1BNN(S)C1 | 36.3 ± 0.7 | +22.0 ± 0.7 |
| O=C(Br)C1CN2[NH2+][BH-]1S2 | 52.0 ± 0.6 | +7.5 ± 0.6 |
| O/C(Br)=C1\BNN(S)C1 | 68.3 ± 0.6 | +16.4 ± 0.6 |


Start: COCC(CO)CO

| product | barrier (kcal/mol) | reaction energy (kcal/mol) |
|---|---|---|
| C=C(CO)COC.O | 69.3 ± 0.3 | +12.4 ± 0.3 |
| C=O.CC(CO)CO | 91.4 ± 2.0 | +8.9 ± 0.3 |
| COCC(C=O)CO.[H][H] | 94.2 ± 0.4 | +24.5 ± 0.3 |
| C=O.COCCCO | 95.2 ± 0.3 | +20.8 ± 0.3 |
| COCC(O)CCO | 103.0 ± 0.3 | -3.2 ± 0.3 |


Start: CC(=O)OC(CO)CO

| product | barrier (kcal/mol) | reaction energy (kcal/mol) |
|---|---|---|
| C[C@]1(O)OC[C@H](CO)O1 | 47.0 ± 0.4 | +6.1 ± 0.4 |
| CC(=O)O.O/C=C\CO | 54.4 ± 0.4 | +12.0 ± 0.4 |
| CC(=O)O.O/C=C/CO | 58.0 ± 0.4 | +14.3 ± 0.4 |
| CC(=O)OCC(O)CO | 59.6 ± 0.4 | -0.4 ± 0.4 |
| C=C(CO)OC(C)=O.O | 73.7 ± 0.4 | +14.3 ± 0.4 |
| CC=O.O=C(CO)CO | 76.9 ± 0.4 | +26.5 ± 0.4 |
| CC(=O)OC(C=O)CO.[H][H] | 97.2 ± 0.4 | +28.3 ± 0.4 |
| C=O.CC(=O)OCCO | 101.0 ± 0.4 | +21.9 ± 0.4 |


Start: C=C(C)C(CO)CO

| product | barrier (kcal/mol) | reaction energy (kcal/mol) |
|---|---|---|
| C=O.CC(C)=CCO | 46.0 ± 0.3 | +19.6 ± 0.3 |
| CC1(C)OCC1CO | 67.8 ± 0.3 | +5.5 ± 0.3 |
| C=C(C)C(=C)CO.O | 70.8 ± 0.3 | +9.2 ± 0.3 |
| C[C@H]1COC[C@H]1CO | 78.7 ± 0.3 | -5.6 ± 0.3 |
| C[C@H]1COC[C@@H]1CO | 79.5 ± 0.3 | -6.3 ± 0.3 |
| C=C(C)CCO.C=O | 97.4 ± 0.4 | +18.9 ± 0.3 |


Start: CC(C)C(CO)CO

| product | barrier (kcal/mol) | reaction energy (kcal/mol) |
|---|---|---|
| C=C(CO)C(C)C.O | 71.8 ± 0.3 | +11.1 ± 0.3 |
| C=O.CC(C)CCO | 94.2 ± 0.3 | +19.3 ± 0.3 |
| C[C@H]1COC[C@H]1CO.[H][H] | 113.3 ± 0.4 | +28.2 ± 0.3 |


Start: Nc1ccc(C(CO)CO)cc1

| product | barrier (kcal/mol) | reaction energy (kcal/mol) |
|---|---|---|
| NC1=CC=C2[C@H](CO)CO[C@H]2C1 | 83.8 ± 0.9 | +22.7 ± 0.8 |
| N=C1C=CC(C(CO)CO)=CC1 | 91.0 ± 0.8 | +28.2 ± 0.8 |


Start: O=CC(CO)CO

| product | barrier (kcal/mol) | reaction energy (kcal/mol) |
|---|---|---|
| C=O.O/C=C\CO | 40.0 ± 0.3 | +25.7 ± 0.3 |
| C=O.O/C=C/CO | 40.5 ± 0.3 | +28.0 ± 0.3 |
| OC[C@H]1CO[C@H]1O | 53.0 ± 0.3 | +10.1 ± 0.3 |
| OC[C@H]1CO[C@@H]1O | 53.5 ± 0.3 | +12.4 ± 0.3 |
| OC=C(CO)CO | 55.9 ± 0.3 | +5.4 ± 0.3 |
| C=C(C=O)CO.O | 61.0 ± 0.3 | +8.0 ± 0.3 |
| C=CCO.O=CO | 65.5 ± 0.3 | +4.7 ± 0.3 |
| O.O=CC1COC1 | 87.7 ± 0.3 | +24.5 ± 0.3 |
| C=O.O=CCCO | 93.3 ± 0.3 | +18.2 ± 0.3 |
| O=CC(C=O)CO.[H][H] | 95.0 ± 0.4 | +26.5 ± 0.3 |